[1,2] hydrogen shift, calculated (electronic energies, gas phase; closed-shell steps only)

reaction energy, barrier in kJ/mol
C[C+](C)CN(C)C>>CC(C)C=[N+](C)C  -191 ± 2  16 ± 2
C[C+](C)COc1ccccc1>>CC(C)/C=[O+]/c1ccccc1  -80 ± 2  17 ± 2
CN/C=C(\F)CO>>CN[C]C(F)CO  96 ± 2  267 ± 2
CCC1=CCPC1=O>>CCC1=C([O-])[PH+]=CC1  250 ± 9  287 ± 9
C=NC#C[SiH2]SC>>C=N[C]/C=[SiH]\SC  126 ± 2  259 ± 2
C[C+](C)Cc1ccccc1>>CC(C)[CH+]c1ccccc1  -9 ± 2  55 ± 2